Calculated relative energies of isomers, kcal/mol (gas phase, electronic energies; best shapes found; machine-learned potential)

C=CC(=N)C(Cl)(CC)N=O < CCC(Cl)=C=NC(C)N=O < CC[C@](Cl)(N=O)C1=N[C@H]1C
0.0, 12.1 ± 0.7, 19.8 ± 0.7

---

CC(O)(Cl)CCCP < C[C@@H](Cl)[C@@H](O)CCP < C[C@H](O)[C@H](Cl)CCP
0.0, 2.2 ± 0.6, 3.2 ± 0.6

---

CCC(C#N)(CC)OC < CCC1(CC)OCC1=N < CCC1(OC)CCC1=N < CCC1(CC)[C]NCO1
0.0, 14.1 ± 0.6, 19.0 ± 0.6, 30.7 ± 0.6

---

[BH3-]O[P+](OC)(OC)OCC#C < BO[PH](OC)(OC)OCC#C < [BH3-][OH+]P1(OC)(OC)OC1C#C
0.0, 11.2 ± 0.8, 49.5 ± 0.8

---

CC[C@]1(C)CC[C@@H](O)C1 < CC[C@]1(C)CCC[C@H]1O < CCC(C)(CC)CC=O
0.0, 1.3 ± 0.4, 7.1 ± 0.4

---

C[C@H]1O[Si@@H]2O[C@]2(O)C1=O < CC(=O)C(=O)C(=O)[SiH2]O < CC(=O)C(=O)C1(O)O[SiH2]1
0.0, 3.7 ± 0.6, 28.4 ± 0.6

---

C=CC(C)(F)CNC=O < C=C[C@](C)(F)[C@@H](N)C=O < C=C[C@](C)(F)[C@H]1N[C@@H]1O < C[C@@H]1N2[C@H](O)[C@H]2[C@@]1(C)F < C=CC(C)(F)[CH-]/[NH+]=C/O
0.0, 14.9 ± 0.6, 33.3 ± 0.6, 37.8 ± 0.6, 60.1 ± 0.6

---

C=C(N)CCCB(N)Cl < NB1CCCC1(N)CCl < NBCC/C=C(\N)CCl < NBCC/C=C(/N)CCl < C=CCC(N)(BN)CCl < N=BCCCC(N)CCl < CCCC(N)(B=N)CCl < N/B=C/CCC(N)CCl < NB1CCCC1([NH3+])[CH-]Cl
0.0, 17.3 ± 0.6, 35.0 ± 0.6, 37.3 ± 0.6, 40.6 ± 0.7, 41.8 ± 0.6, 44.7 ± 0.6, 61.8 ± 0.6, 79.7 ± 0.6

---

C/C(Br)=C(/N)C=N < C=C(Br)/C(N)=C\N < NC1=C(Br)CC1N < C/C(Br)=C(\[NH-])C=[NH2+]
0.0, 10.4 ± 0.5, 13.4 ± 0.5, 33.9 ± 2.1

---

FC1(F)[C@H]2C(=S)O[C@]21Br < FC(F)=C(Br)OC1=CS1 < FC(F)=C(Br)[O+]=C=C[S-]
0.0, 36.1 ± 0.7, 48.6 ± 0.7